Isomers by computed energy, kcal/mol (gas phase, no zero-point energy; best shapes found; ±0.4 kcal/mol)

| isomer | energy |
|---|---|
| C=C=CCOCOC(C)=O | 0.0 |
| C#CCCOCOC(C)=O | 0.7 |
| C#CCCOCOC(=C)O | 27.6 |